Calculated relative energies of isomers, eV (gas phase, electronic energies; best shapes found; ±0.03 eV)

F[C@@H]1C[C@@H]2C=C[C@H]1C2  0.00
C=C=CC(F)/C=C/C  1.57
C[C@H]1C=C=C[C@H](F)C1  1.88

---

C[BH-](F)/[N+](C)=C(/C)CN  0.00
C[BH-]1[NH2+]CC(C)(F)N1C  0.34
CBN(C)C(C)(F)CN  0.68

---

CC(=P)/C(F)=C/C(C)C  0.00
CC(=P)/C(F)=C\C(C)C  0.17
CCC/C=C(/F)C(C)=P  0.20
C/C(P)=C(\F)[C@H]1C[C@@H]1C  0.47

---

C=CC#CC1(CN)CCCN1  0.00
C=C/C=C1/N2CCCC12CN  0.03
C=CC#CC(CC)(CN)N=C  0.57
CC=C=C1[C@H](N)[C@@]12CCCN2  0.71